Calculated reaction path (gas phase, no zero-point energy; machine-learned potential, ±3 kJ/mol)

ClC1=CCC1.[CH2-]C#N → N#CCC1CC[C-]1Cl (addition)

Start (Å)
C -0.54 -1.20 0.28
C 0.45 -1.71 1.02
C 1.58 -1.22 0.16
C 0.44 -0.62 -0.72
Cl 0.48 -2.63 2.49
H -1.62 -1.14 0.34
H 2.19 -1.99 -0.31
H 2.22 -0.47 0.63
H 0.37 -1.06 -1.72
H 0.42 0.47 -0.77
C -0.73 2.74 -0.16
C -1.71 1.87 -0.61
N -2.47 1.06 -1.01
H -0.70 2.91 0.92
H -0.54 3.62 -0.77

Saddle point (Å), 40 kJ/mol above the start
C -0.41 -0.72 0.03
C 0.69 -1.24 0.69
C 1.71 -0.59 -0.19
C 0.50 -0.39 -1.16
Cl 0.86 -1.63 2.40
H -1.45 -1.01 0.04
H 2.54 -1.20 -0.55
H 2.09 0.37 0.18
H 0.47 -1.12 -1.96
H 0.38 0.61 -1.56
C -0.99 1.31 0.64
C -2.15 1.53 -0.11
N -3.11 1.59 -0.79
H -1.15 1.18 1.71
H -0.15 1.96 0.41

Product (Å), -37 kJ/mol from the start
C -0.51 -0.58 0.02
C 0.72 -1.31 0.59
C 1.61 -0.42 -0.29
C 0.38 -0.30 -1.22
Cl 0.98 -0.99 2.41
H -1.42 -1.17 -0.13
H 2.52 -0.86 -0.69
H 1.86 0.57 0.14
H 0.33 -1.12 -1.93
H 0.22 0.65 -1.73
C -0.90 0.74 0.72
C -1.91 1.49 -0.03
N -2.71 2.06 -0.65
H -1.30 0.52 1.71
H -0.03 1.37 0.85

Changing bonds at start, saddle and product (Å; atoms numbered as listed): C1-C11 3.97, 2.19, 1.54


Nc1ccc(-c2ccccn2)cc1 → N=C1C=CC(c2ccccn2)=CC1 ([1,3] hydrogen shift)

Start (Å)
C 0.40 3.02 1.88
C -0.25 2.62 3.04
C -0.75 1.32 3.09
N -0.65 0.45 2.09
C -0.02 0.84 0.97
C 0.52 2.12 0.84
C 0.06 -0.17 -0.12
C 0.42 0.17 -1.42
C 0.49 -0.78 -2.42
C 0.21 -2.12 -2.15
N 0.34 -3.10 -3.13
C -0.14 -2.47 -0.84
C -0.22 -1.51 0.15
H 0.82 4.01 1.80
H -0.37 3.28 3.89
H -1.25 0.96 3.98
H 1.05 2.40 -0.06
H 0.62 1.20 -1.69
H 0.76 -0.49 -3.43
H -0.22 -3.92 -2.98
H 0.26 -2.76 -4.07
H -0.35 -3.51 -0.60
H -0.49 -1.79 1.16

Saddle point (Å), 341 kJ/mol above the start
C 0.63 2.86 1.90
C 0.05 2.44 3.09
C -0.52 1.18 3.13
N -0.56 0.35 2.09
C -0.02 0.75 0.93
C 0.60 2.01 0.81
C -0.07 -0.20 -0.20
C 0.09 0.26 -1.55
C 0.11 -0.58 -2.64
C 0.10 -1.97 -2.34
N 0.68 -3.01 -2.91
C -0.40 -2.44 -1.06
C -0.37 -1.52 0.03
H 1.10 3.83 1.82
H 0.05 3.07 3.97
H -0.97 0.81 4.04
H 1.07 2.30 -0.12
H 0.19 1.32 -1.73
H 0.27 -0.20 -3.64
H 0.34 -3.53 -1.66
H 0.81 -3.03 -3.92
H -1.29 -3.08 -1.14
H -0.65 -1.83 1.03

Product (Å), 118 kJ/mol from the start
C 0.58 2.85 1.86
C 0.02 2.44 3.06
C -0.54 1.17 3.11
N -0.59 0.33 2.08
C -0.05 0.73 0.91
C 0.54 1.99 0.77
C -0.09 -0.25 -0.20
C 0.09 0.20 -1.58
C 0.22 -0.66 -2.60
C 0.21 -2.11 -2.38
N 0.61 -2.98 -3.22
C -0.33 -2.57 -1.05
C -0.28 -1.56 0.04
H 1.04 3.82 1.76
H 0.03 3.07 3.93
H -0.99 0.81 4.03
H 0.99 2.28 -0.17
H 0.12 1.27 -1.78
H 0.39 -0.31 -3.61
H 0.17 -3.49 -0.77
H 0.91 -2.52 -4.09
H -1.38 -2.85 -1.21
H -0.44 -1.88 1.06

Bond lengths, start to saddle to product (Å; atoms in order): N11-H20 1.01, 1.40, 2.55; C12-H20 2.59, 1.44, 1.09


C1=C(C2CO2)CC1.[Cl-] → [CH-]=C(CCCl)C1CO1

Start (Å)
C -0.13 -0.67 -0.90
C -0.15 0.42 -0.10
C -1.35 1.05 -0.78
C -1.33 -0.22 -1.70
C 0.68 0.83 1.04
C 1.44 -0.17 1.79
O 0.23 0.40 2.35
H 0.52 -1.54 -0.92
H -2.24 1.14 -0.16
H -1.17 1.99 -1.29
H -1.15 -0.01 -2.76
H -2.21 -0.85 -1.62
H 1.03 1.86 1.04
H 1.40 -1.20 1.48
H 2.35 0.15 2.29
Cl 2.24 -3.15 -0.06

Saddle point (Å), 365 kJ/mol above the start
C 0.73 -0.88 -0.85
C 0.14 -0.02 -0.01
C -1.07 0.66 -0.57
C -1.51 -0.15 -1.75
C 0.66 0.42 1.31
C 1.39 -0.47 2.20
O 0.04 -0.12 2.51
H 1.67 -1.39 -0.61
H -1.90 0.79 0.14
H -0.79 1.66 -0.91
H -2.31 0.25 -2.35
H -1.48 -1.22 -1.64
H 0.85 1.49 1.42
H 1.53 -1.50 1.88
H 2.13 -0.07 2.88
Cl -0.42 0.63 -3.81

Product (Å), 214 kJ/mol from the start
C 0.65 -1.38 -0.73
C 0.18 -0.28 -0.11
C -1.13 0.40 -0.54
C -1.48 0.13 -1.98
C 0.81 0.43 1.04
C 1.43 -0.28 2.15
O 0.16 0.34 2.36
H 1.58 -1.71 -0.23
H -1.95 0.02 0.08
H -1.09 1.48 -0.36
H -2.54 0.22 -2.19
H -1.08 -0.85 -2.25
H 1.15 1.45 0.87
H 1.41 -1.36 2.13
H 2.26 0.17 2.69
Cl -0.69 1.31 -3.09

Bond lengths, start to saddle to product (Å; atoms in order): C1-C4 1.52, 2.53, 2.89; C4-Cl16 4.91, 2.46, 1.81